Addition: 10 computed examples (gas phase, no zero-point energy; relative to separate molecules; closed-shell steps only; machine-learned potential)

barrier, reaction energy in kcal/mol
O=C(O)CC1CO1.c1cc[nH]c1>>O=C(C[C@@H]1CO1)O[C@H]1C=CNC1  36.0 ± 0.8  8.7 ± 0.8
C=CC(=C)C.FC(F)(F)OC1CO1>>CC(C)=CCC1(OC(F)(F)F)CO1  55.4 ± 0.9  -25.3 ± 0.9
O=CC1CO1.O=CO>>O=C(OCO)C1CO1  52.9 ± 0.3  -13.2 ± 0.3
CC1CO1.Nc1ccccc1>>C[C@@]1([C@@H]2C=CCC(N)=C2)CO1  73.1 ± 0.9  6.3 ± 0.8
C=CC=C.CC(=O)OC1CO1>>C=C=CC[C@@](C)(O)O[C@@H]1CO1  58.7 ± 0.5  11.6 ± 0.4
C=CC(=C)C.N#CCC1CO1>>C=C(C)CCN=C=CC1CO1  47.8 ± 0.8  8.0 ± 0.8
C=C(C)C1CO1.c1c[nH]cn1>>C=C(C[C@@H]1N=CCN1)[C@H]1CO1  73.1 ± 0.8  5.4 ± 0.8
CNC.c1coc(C2CO2)c1>>CN(C)[C@@H]1C=C[C@@H]([C@@H]2CO2)O1  50.4 ± 0.8  -5.6 ± 0.8
C1=CCC=C1.FC(F)C1CO1>>FC(F)[C@@H]1O[C@@H]1[C@@H]1C=CCC1  53.7 ± 0.8  -22.2 ± 0.8
C=CO.COC(=O)C1CO1>>CO[C@@](O)(CC=O)[C@@H]1CO1  24.8 ± 0.4  -9.6 ± 0.4